Computed reactant, transition state and product (electronic energies, gas phase; ±0.02 eV)

C=C1OC=C(Cl)O1 → C=C1OC1C(=O)Cl ([1,3] shift of a group)

10
reactant, positions in Å
C -0.19 -0.71 1.84
C -0.10 -0.20 0.62
O -0.57 1.03 0.24
C -0.27 1.16 -1.11
C 0.36 0.06 -1.50
Cl 0.99 -0.41 -2.99
O 0.50 -0.82 -0.45
H 0.22 -1.68 2.04
H -0.67 -0.14 2.62
H -0.56 2.05 -1.61

10
transition state, 2.71 eV above the reactant
C -0.68 -0.60 1.74
C -0.27 0.28 0.88
O 0.01 1.40 0.37
C -0.14 0.89 -0.99
C 0.79 -0.12 -1.29
Cl 1.00 -0.34 -3.03
O 1.39 -0.81 -0.49
H -0.39 -1.63 1.60
H -1.33 -0.29 2.55
H -0.67 1.55 -1.65

10
product, 0.29 eV relative to the reactant
C -1.30 -0.56 1.31
C -0.54 0.24 0.60
O 0.24 1.34 0.72
C 0.13 0.70 -0.59
C 1.36 -0.02 -1.05
Cl 1.10 -0.68 -2.68
O 2.36 -0.18 -0.45
H -1.78 -1.40 0.83
H -1.46 -0.38 2.36
H -0.41 1.26 -1.34

Changing bonds at start, saddle and product (Å; atoms numbered as listed): C2–O7 1.38, 2.41, 3.11; C2–C4 2.20, 1.97, 1.44